Calculated barriers (electronic energies, gas phase; relative to separate molecules; closed-shell steps only)

CC(C)(S)CO.NCC=C1CC1
  CC(C)(CO)SC1(CCN)CC1   barrier 42.9 ± 0.9 kcal/mol
  CC(C)(S)COC1(CCN)CC1   barrier 49.6 ± 0.8 kcal/mol

* * *

C[BH2-]/[O+]=C(/C)C#CC
  CBOC(C)=C=CC   barrier 15.1 ± 0.6 kcal/mol
  BOC(C)(C)C#CC   barrier 28.4 ± 0.6 kcal/mol
  BOC(C)=C=C(C)C   barrier 38.2 ± 0.6 kcal/mol
  C=C(C#CC)[OH+][BH2-]C   barrier 70.8 ± 0.6 kcal/mol

* * *

C=C1CC[C@H](C)N1[C@@H]1CO1
  CC1CCC(CCC=O)=N1   barrier 36.2 ± 0.7 kcal/mol
  C=C1CCC(C)N1CC=O   barrier 39.4 ± 0.7 kcal/mol
  [CH-]=C1CCC(C)[NH+]1C1CO1   barrier 80.1 ± 0.7 kcal/mol
  C[C@H]1CC[C@H]2C[C@@H]3O[C@@H]3N21   barrier 103.3 ± 0.8 kcal/mol

* * *

CC12CCON1CC2
  C=C.CC1=NOCC1   barrier 48.4 ± 2.1 kcal/mol
  CC1(CCO)CC=N1   barrier 58.9 ± 0.6 kcal/mol
  C=CC1(C)CCN1O   barrier 80.6 ± 0.7 kcal/mol